[R]C(CO)CC(C)C (loss of formaldehyde): calculated barriers against R (electronic energies, gas phase; products apart; closed-shell steps only; lowest routes found)

R = mercapto: CC(C)CC(S)CO → C=O.CC(C)CCS

barrier, reaction energy (eV)
- H  4.01 ± 0.01  0.78 ± 0.01
- ethynyl  4.08 ± 0.02  0.87 ± 0.02
- difluoromethyl  4.09 ± 0.03  0.75 ± 0.03
- cyano  4.14 ± 0.03  0.80 ± 0.03
- mercapto  4.16 ± 0.02  0.97 ± 0.02